Computed reactions, easiest found (gas phase, electronic energies; products apart; from a machine-learned potential, ±0.4 kcal/mol)

# C=CC(C=O)C(C)(C)C
* C/C=C/C=O.C=C(C)C, barrier 54.7 kcal/mol, energy change 15.9 kcal/mol
* C=C/C(=C/O)C(C)(C)C, barrier 69.8 kcal/mol, energy change 8.0 kcal/mol  ([1,3] hydrogen shift)
* C#C.CC(C)(C)/C=C/O, barrier 71.8 kcal/mol, energy change 45.1 kcal/mol  (loss of acetylene)